Computed reactant, transition state and product (electronic energies, gas phase; machine-learned potential, ±0.6 kcal/mol)

CCP(C)C=C=O → C/P=C\C=O.C=C (loss of ethylene)

Start (Å)
C 1.26 0.31 1.15
C 0.08 -0.62 1.37
P -1.14 -0.82 -0.01
C -1.47 0.94 -0.43
C -0.08 -1.31 -1.41
C 0.59 -0.41 -2.08
O 1.13 0.46 -2.64
H 1.84 0.01 0.28
H 0.94 1.34 1.00
H 1.93 0.30 2.01
H -0.51 -0.30 2.23
H 0.42 -1.63 1.60
H -1.92 1.41 0.45
H -0.58 1.51 -0.71
H -2.19 0.98 -1.24
H -0.04 -2.34 -1.73

Saddle point (Å), 60.0 kcal/mol above the start
C 1.21 0.31 1.14
C 0.15 -0.50 1.57
P -1.24 -0.93 -0.11
C -1.59 0.86 -0.31
C -0.11 -1.20 -1.36
C 0.93 -0.25 -1.61
O 1.55 0.18 -2.54
H 1.25 0.13 -0.49
H 1.11 1.38 1.14
H 2.21 -0.08 1.12
H -0.66 -0.02 2.11
H 0.37 -1.50 1.90
H -2.08 1.25 0.58
H -0.70 1.45 -0.53
H -2.28 0.97 -1.15
H 0.13 -2.22 -1.63

Product (Å), 32.7 kcal/mol from the start
C 2.08 1.08 0.90
C 1.36 0.25 1.66
P -2.06 -1.43 -0.34
C -2.19 0.38 -0.04
C -0.62 -1.64 -1.16
C 0.35 -0.61 -1.56
O 1.43 -0.87 -2.06
H 0.06 0.44 -1.39
H 2.32 2.08 1.24
H 2.44 0.78 -0.07
H 1.00 0.54 2.63
H 1.12 -0.75 1.33
H -3.06 0.55 0.60
H -1.31 0.77 0.46
H -2.34 0.92 -0.97
H -0.33 -2.65 -1.42

Bond lengths, start to saddle to product (Å; atoms in order): C1–H8 1.09, 1.65, 3.12; C2–P3 1.85, 2.22, 4.30; C6–H8 2.71, 1.22, 1.10


C=C=N[C@H]1[C@@H](N)C[C@@H]1F → C=C/N=C/C(F)CC=N

Start (Å)
C -3.34 0.11 -0.82
C -2.13 -0.12 -0.38
N -1.03 -0.37 0.10
C 0.20 -0.05 -0.61
C 1.18 0.72 0.34
N 0.70 1.56 1.40
C 1.77 -0.65 0.74
C 1.16 -1.25 -0.53
F 2.06 -1.19 -1.58
H -3.82 1.05 -0.60
H -3.86 -0.64 -1.39
H 0.02 0.35 -1.61
H 1.89 1.27 -0.27
H 0.39 2.45 1.05
H -0.09 1.12 1.87
H 2.85 -0.73 0.84
H 1.28 -1.04 1.63
H 0.72 -2.24 -0.50

Saddle point (Å), 42.3 kcal/mol above the start
C -3.05 0.65 -0.04
C -1.80 0.23 0.09
N -0.97 -0.74 -0.19
C 0.09 -0.59 -0.94
C 1.15 0.72 0.27
N 0.29 1.42 1.01
C 1.69 -0.64 0.68
C 1.30 -1.42 -0.57
F 2.27 -1.27 -1.55
H -3.39 1.52 0.50
H -3.74 0.13 -0.69
H 0.09 -0.02 -1.87
H 1.69 1.23 -0.52
H 0.18 2.36 0.63
H -0.85 0.93 0.87
H 2.75 -0.66 0.91
H 1.12 -1.01 1.53
H 1.11 -2.49 -0.44

Product (Å), -11.2 kcal/mol from the start
C -3.20 0.18 -1.04
C -2.64 -0.14 0.13
N -1.43 -0.85 0.27
C -0.41 -0.40 -0.33
C 2.17 0.96 0.41
N 1.91 1.90 1.22
C 1.85 -0.46 0.76
C 0.90 -1.12 -0.22
F 1.49 -1.10 -1.49
H -4.16 0.66 -1.07
H -2.72 -0.08 -1.97
H -0.42 0.53 -0.91
H 2.64 1.12 -0.57
H 2.19 2.80 0.82
H -3.15 0.05 1.07
H 2.77 -1.05 0.77
H 1.41 -0.49 1.76
H 0.72 -2.15 0.05

Bond lengths, start to saddle to product (Å; atoms in order): C4–C5 1.57, 2.07, 3.01; N6–H15 1.01, 1.25, 5.38; C2–H15 3.28, 1.41, 1.08